Computed reactions and their energies (gas phase, electronic energies; reactants and products apart; machine-learned potential, ±3 kJ/mol)

From C=C(O)O[C@@]1(CCl)C[C@H]1C
- C=C=O.C[C@@H]1C[C@@]1(O)CCl: ΔE = 44 kJ/mol  (loss of ketene)
- CC(=O)O.CC1C/C1=C\Cl: ΔE = -5 kJ/mol  (loss of acetic acid)
- CC(=O)O.CC1C/C1=C/Cl: ΔE = -5 kJ/mol  (loss of acetic acid)
- C/C=C(/CCl)CCC(=O)O: ΔE = -175 kJ/mol
- C=C(CCl)C(C)CC(=O)O: ΔE = -167 kJ/mol
- C=C(O)O.CC1C/C1=C/Cl: ΔE = 107 kJ/mol
- C[C@@H]1[C@H]2[C@]1(CCl)O[C@@]2(C)O: ΔE = 3 kJ/mol

* * *

From BO.O=C=NCOC(F)(F)F
- O=CN(BO)COC(F)(F)F: ΔE = -209 kJ/mol  (addition)
- OBO/C=N/COC(F)(F)F: ΔE = -174 kJ/mol  (addition)
- CN=C=O.OBOC(F)(F)F: ΔE = -200 kJ/mol

* * *

From CSN(CC=N)OC#N
- CSN(CC=N)N=C=O: ΔE = -116 kJ/mol  ([1,3] shift of a group)

* * *

From CC(C)CN=C=O.[N-]=[N+]=N
- CC(C)CNC(=O)N=[N+]=[N-]: ΔE = -91 kJ/mol  (addition)
- CC(C)C/N=C(/O)N=[N+]=[N-]: ΔE = -12 kJ/mol  (addition)